Computed reactions, easiest found (gas phase, no zero-point energy; relative to separate molecules; from a machine-learned potential, ±0.8 kcal/mol)

Start: CCO.CP(C)C1=CC(=O)OC1=O

| product | barrier (kcal/mol) | reaction energy (kcal/mol) |
|---|---|---|
| CCOC(=O)/C=C(\C(=O)O)P(C)C | 33 | -13 |
| CCO/C=C(\C(=O)OC=O)P(C)C | 97 | 8 |

Start: BC(C)/C=N/N.COC(O)CO

| product | barrier (kcal/mol) | reaction energy (kcal/mol) |
|---|---|---|
| CO[C@@H](CO)O[C@@H](C)[BH2-]/C=[NH+]/N | 41 | -2 |

Start: C=CO.O=C1C=C(CCl)C(=O)O1

| product | barrier (kcal/mol) | reaction energy (kcal/mol) |
|---|---|---|
| O=CCC1(O)OC(=O)C=C1CCl | 19 | -17 |
| O=CCC1(O)C=C(CCl)C(=O)O1 | 21 | -15 |
| O=CC[C@@H]1C(=O)OC(=O)[C@H]1CCl | 23 | -29 |
| O=CCC1(CCl)CC(=O)OC1=O | 24 | -32 |
| C[C@@H](O)[C@H]1C(=O)OC(=O)/C1=C/Cl | 32 | -23 |
| O=C1OC(=O)C(CCO)/C1=C\Cl | 33 | -23 |
| C=COC1(O)OC(=O)C=C1CCl | 40 | -4 |
| C=COC(=O)/C(=C\C(=O)O)CCl | 40 | -8 |